Calculated barriers (gas phase, no zero-point energy; relative to separate molecules; closed-shell steps only; from a machine-learned potential)

**C=C1CCCCC1(C)C(N)=O**
→ C=C1CCCCC1(C)C(=N)O: barrier 51.1 ± 0.8 kcal/mol
→ CC1=C(C)CCCC1.N=C=O: barrier 59.2 ± 0.8 kcal/mol
→ C=CCC(C)(C(=C)C)C(N)=O: barrier 68.5 ± 0.8 kcal/mol
→ C[C@]12CCCC=C1C[C@@]2(N)O: barrier 72.5 ± 0.8 kcal/mol
→ C[C@]12CCCC[C@@H]1CNC2=O: barrier 89.5 ± 0.8 kcal/mol
→ C=C1CCCCC1C.N=C=O: barrier 91.8 ± 0.8 kcal/mol
→ C[C@]12CCCC[C@H]1CNC2=O: barrier 96.3 ± 2.1 kcal/mol

**CC1=CNC(C)C1**
→ C[C-]1CC(C)C=[NH+]1: barrier 60.9 ± 0.5 kcal/mol
→ C=C(C)[CH-]/[NH+]=C/C: barrier 67.5 ± 0.5 kcal/mol
→ C=CCC(C)C=N: barrier 71.6 ± 0.5 kcal/mol
→ C/C=C\C(C)C=N: barrier 80.8 ± 0.5 kcal/mol
→ C.CC1=CN=CC1: barrier 82.8 ± 2.1 kcal/mol

**CC(C)C(F)(Cl)N(C)C**
→ CC(C)=C(F)N(C)C.Cl: barrier 28.4 ± 0.6 kcal/mol
→ CC(C)=C(Cl)N(C)C.F: barrier 52.0 ± 0.6 kcal/mol
→ C[C@H]1C[C@@]1(Cl)N(C)C.F: barrier 63.4 ± 0.6 kcal/mol
→ CC(C)C1(F)CN1C.Cl: barrier 72.5 ± 0.6 kcal/mol
→ C/N=C(\F)C(C)C.CCl: barrier 73.6 ± 0.6 kcal/mol
→ CC(C)=C(F)Cl.CNC: barrier 79.9 ± 0.6 kcal/mol

**C=C=C1CSC1.C=CC1=CCN1**
→ C=C1CC=C2NCC2C12CSC2: barrier 22.2 ± 0.9 kcal/mol
→ C=C=C1CS[C@H]1[C@H](C)C1=CCN1: barrier 45.0 ± 2.2 kcal/mol

**CNC(=O)C(C#N)C=N**
→ C/N=C(/O)C(C#N)C=N: barrier 51.5 ± 0.6 kcal/mol
→ CN=C=O.N=C=CC=N: barrier 59.6 ± 0.6 kcal/mol
→ CNC(=O)C1(C=N)C=N1: barrier 74.8 ± 2.1 kcal/mol
→ C#N.C/N=C(\O)C=C=N: barrier 88.5 ± 0.6 kcal/mol
→ [C-]#[N+]C(=N)CC(=O)NC: barrier 109.6 ± 0.6 kcal/mol

**CO[C@](N)(Cl)[C@H](C)C[SiH3]**
→ COC(=N)C(C)C[SiH3].Cl: barrier 10.9 ± 0.6 kcal/mol
→ CO/C(N)=C(\C)C[SiH3].Cl: barrier 24.1 ± 0.6 kcal/mol
→ CC(C[SiH3])C(=N)Cl.CO: barrier 58.5 ± 0.6 kcal/mol
→ COC(Cl)(N[SiH3])C(C)C: barrier 71.1 ± 0.6 kcal/mol
→ CCC[SiH3].COC(=N)Cl: barrier 103.3 ± 0.6 kcal/mol